Easiest reactions found, calculated (gas phase, no zero-point energy; reactants and products apart; closed-shell steps only)

From CNC1=CCC1.NCC(N)O

| product | reaction energy (kcal/mol) | barrier (kcal/mol) | kind |
|---|---|---|---|
| CN=C1CCC1.NCC(N)O | -5.4 ± 0.8 | 35.6 ± 0.8 |  |
| CNC1(NC(O)CN)CCC1 | -19.5 ± 0.8 | 52.3 ± 0.8 | addition |
| CN[C@H]1CC[C@@H]1N[C@H](O)CN | -16.6 ± 0.8 | 71.6 ± 0.8 | addition |

From C=C[C@]1([C@H](O)OCC)NP1

| product | reaction energy (kcal/mol) | barrier (kcal/mol) | kind |
|---|---|---|---|
| CCO[C@@H](O)[C@@]12NP1[C@@H]2C | 4.5 ± 0.7 | 45.8 ± 0.7 |  |
| C=CC1(C=O)NP1.CCO | 11.8 ± 0.7 | 47.7 ± 0.7 | loss of ethanol |
| CCO[C@H]1O[C@H](C)[C@@]12NP2 | 7.8 ± 0.7 | 71.6 ± 0.7 |  |

From O[C@H]1C[C@@H]1C(F)=S

| product | reaction energy (kcal/mol) | barrier (kcal/mol) | kind |
|---|---|---|---|
| O=CC/C=C(\F)S | -5.0 ± 0.5 | 39.6 ± 0.5 |  |
| O/C=C/C=C(/F)S | -1.6 ± 0.5 | 39.7 ± 0.5 |  |
| O=CCCC(F)=S | -15.6 ± 0.5 | 44.0 ± 2.1 |  |
| OC1C/C1=C(\F)S | 24.0 ± 0.5 | 69.7 ± 0.5 | [1,3] hydrogen shift |
| CC(C=O)C(F)=S | -13.5 ± 0.5 | 75.9 ± 0.5 |  |

From CC#C[Si@H]1OCC[C@@H]1C

| product | reaction energy (kcal/mol) | barrier (kcal/mol) | kind |
|---|---|---|---|
| C=C[C@H](C)[Si@H](O)C#CC | 2.4 ± 0.6 | 79.6 ± 0.6 |  |
| C/C=C1\[Si@H]2OCC[C@@]12C | 22.8 ± 0.7 | 80.2 ± 2.1 |  |
| CC#C[Si](=O)C(C)CC | 12.1 ± 0.6 | 86.1 ± 0.7 |  |
| C=C=C=[SiH]OCCCC | 49.8 ± 0.6 | 88.1 ± 0.7 |  |

From CNC/N=C(/N)Cl

| product | reaction energy (kcal/mol) | barrier (kcal/mol) | kind |
|---|---|---|---|
| CNCN=C=N.Cl | 18.5 ± 0.5 | 28.9 ± 0.5 | loss of hydrogen chloride |
| CNCNC(=N)Cl | 0.4 ± 0.5 | 48.7 ± 0.5 | [1,3] hydrogen shift |

From CC[C@](C)(Cl)O[C@H](C)N

| product | reaction energy (kcal/mol) | barrier (kcal/mol) | kind |
|---|---|---|---|
| C=C(CC)OC(C)N.Cl | 22.3 ± 0.6 | 36.9 ± 0.6 | loss of hydrogen chloride |
| C[C@H](N)O[C@@H](C)[C@H](C)Cl | 5.2 ± 0.6 | 63.6 ± 0.6 |  |
| C=COC(C)(Cl)CC.N | 22.0 ± 0.6 | 75.5 ± 0.6 | loss of ammonia |
| C=C(Cl)CC.CC(N)O | 21.7 ± 0.6 | 76.0 ± 0.6 |  |
| CC(N)=O.CCC(C)Cl | -7.8 ± 0.6 | 90.7 ± 2.1 |  |

From CCC(C)/C=C/NC

| product | reaction energy (kcal/mol) | barrier (kcal/mol) | kind |
|---|---|---|---|
| CCC(C)C/C=N/C | -3.0 ± 0.6 | 65.4 ± 0.6 | [1,3] hydrogen shift |

From COCC1=CCC(C)=C1N=O

| product | reaction energy (kcal/mol) | barrier (kcal/mol) | kind |
|---|---|---|---|
| COCC1=C(N=O)C(C)C=C1 | 0.9 ± 0.8 | 31.6 ± 0.8 | [1,5] hydrogen shift |
| COCC1=C(N=O)C(C)=CC1 | 1.4 ± 2.1 | 34.6 ± 0.8 | [1,5] hydrogen shift |
| C=C1CCC(C)=C1N=O.C=O | 11.1 ± 0.8 | 53.1 ± 0.8 | loss of formaldehyde |